Computed reactions and their energies (electronic energies, gas phase; reactants and products apart; closed-shell steps only)

C=C=C(Br)C1CCC1=N
1. CC1=C(Br)C1CCC#N; ΔE -7.0 ± 0.6 kcal/mol
2. C#C/C(Br)=C\CCC=N; ΔE 0.0 ± 0.6 kcal/mol
3. C=C=C(Br)C(C#N)CC; ΔE -19.6 ± 0.6 kcal/mol
BC(CC)C(=N)O
1. BO.CCC=C=N; ΔE 1.7 ± 0.5 kcal/mol
2. BC(CC)C(N)=O; ΔE -10.9 ± 0.5 kcal/mol
3. B/C(CC)=C(\N)O; ΔE -2.4 ± 0.5 kcal/mol
4. BC(C#N)CC.O; ΔE 8.6 ± 0.5 kcal/mol
F[C@@]1(/N=N\Br)C[C@@H]2C[C@H]1N2
1. C=CCC(F)(C=N)/N=N\Br; ΔE 2.3 ± 0.7 kcal/mol
C/C(F)=C(/C)[C@@H](C)[C@H](C)O
1. C/C=C(\C)C(C)F.C=CO; ΔE 25.6 ± 0.7 kcal/mol
2. C[C@H]1[C@H](C)O[C@](C)(F)[C@H]1C; ΔE -20.3 ± 0.7 kcal/mol
3. C[C@@H]1O[C@@](C)([C@@H](C)F)[C@H]1C; ΔE 5.5 ± 0.7 kcal/mol
4. C.C=C(F)/C(C)=C/C(C)O; ΔE 21.9 ± 0.7 kcal/mol
5. CC/C(C)=C(\C)F.CC=O; ΔE 15.3 ± 0.7 kcal/mol
6. C.C=C(F)/C(C)=C\C(C)O; ΔE 22.4 ± 0.7 kcal/mol
CCCOS(=O)(=O)OC.CS
1. CCCOS(=O)(O)(OC)SC; ΔE 48.9 ± 0.8 kcal/mol
2. CCCO.COS(=O)(=O)SC; ΔE 7.5 ± 0.8 kcal/mol
3. CCCOS(=O)(=O)SC.CO; ΔE 4.9 ± 0.8 kcal/mol
4. CCCOS(=O)(O)(CS)OC; ΔE 53.4 ± 0.8 kcal/mol
C[C@H]1C[C@](C)(Cl)C1
1. C=C(C)Cl.C=CC; ΔE 23.2 ± 0.5 kcal/mol
2. C/C=C/C(C)(C)Cl; ΔE -3.8 ± 0.5 kcal/mol
3. C=CCC(C)(C)Cl; ΔE -2.8 ± 0.5 kcal/mol
CC(C)=N[C@@H](C)[C@H](C)O
1. C[C@@H]1NC(C)(C)O[C@H]1C; ΔE -7.6 ± 0.6 kcal/mol
2. C/C=N/C(C)C.C=CO; ΔE 26.9 ± 0.6 kcal/mol
3. C=C(C)N[C@@H](C)[C@H](C)O; ΔE 5.4 ± 0.6 kcal/mol
4. C.C=C(C)/N=C/C(C)O; ΔE 21.0 ± 0.6 kcal/mol
5. C.CC(C)=NC(C)C=O; ΔE 14.9 ± 0.6 kcal/mol
6. CC=O.CCN=C(C)C; ΔE 18.6 ± 0.6 kcal/mol
CC(=C=O)C1=C(Br)C(C)(O)C1
1. C=C(C(C)=C=O)/C(Br)=C(\C)O; ΔE -7.2 ± 0.8 kcal/mol
2. C=C(C(C)=C=O)/C(Br)=C(/C)O; ΔE -3.4 ± 0.8 kcal/mol
3. CC(=O)C/C(=C/Br)C(C)=C=O; ΔE -9.1 ± 0.8 kcal/mol
4. CC(=C=O)C1=CC(C)=C1Br.O; ΔE 49.8 ± 0.8 kcal/mol
5. CC(=O)/C(Br)=C(\C)C(C)=C=O; ΔE -12.0 ± 0.8 kcal/mol
6. C/C(C=O)=C1\C[C@@]2(O)C[C@@]12Br; ΔE 12.3 ± 0.8 kcal/mol
N=C1CSC1F.O=C1C=C(Cl)C1
1. O=C1C=C(Cl)[C@@H]1N[C@@H]1CS[C@H]1F; ΔE -15.5 ± 0.8 kcal/mol
2. O=C1CC(Cl)(NC2=CSC2F)C1; ΔE -16.9 ± 0.8 kcal/mol
3. O=C1C[C@@H](Cl)[C@@H]1NC1=C(F)SC1; ΔE -12.7 ± 0.9 kcal/mol
CC[C@@H](C)SN(C)[C@@H](C)CF
1. CCC(C)=S.CNC(C)CF; ΔE 8.5 ± 0.8 kcal/mol
2. C/N=C(\C)CF.CCC(C)S; ΔE 7.6 ± 0.8 kcal/mol
3. C=C(C)N(C)SC(C)CC.F; ΔE 6.3 ± 0.8 kcal/mol
4. CCC(C)[N+](C)([S-])C(C)CF; ΔE 15.8 ± 0.8 kcal/mol
C=C(ON)C(C)(C)OC
1. C=O.CC(C)=C(C)ON; ΔE 11.1 ± 0.6 kcal/mol
2. COC(C)(C)C1(C)NO1; ΔE -2.8 ± 0.6 kcal/mol
3. C=C(ONC)C(C)(C)O; ΔE -7.6 ± 0.6 kcal/mol
CC(F)PC(=S)N=O
1. CC(F)P1S/C1=N/O; ΔE -28.1 ± 2.1 kcal/mol
2. CC(F)/P=C(\[S-])[NH+]=O; ΔE 4.8 ± 2.1 kcal/mol
3. CC(F)/P=C1\SN1O; ΔE 8.6 ± 2.1 kcal/mol
4. CC(F)/P=C(/S)N=O; ΔE -2.8 ± 2.1 kcal/mol